Computed reactions, easiest found (electronic energies, gas phase; products apart)

C[C@@H](Br)[C@@H]1NS1

| product | barrier (kJ/mol) | reaction energy (kJ/mol) | kind |
|---|---|---|---|
| CC(Br)/C=[NH+]\[S-] | 122 ± 2 | -2 ± 2 | ring opening |
| CC(Br)C(=N)S | 207 ± 9 | -76 ± 2 |  |
| Br.C=CC1NS1 | 244 ± 2 | 104 ± 2 | loss of hydrogen bromide |
| CC(Br)/C=N/S | 263 ± 2 | -23 ± 2 |  |
| C[C@@H]1N[C@@H]1SBr | 266 ± 3 | 9 ± 2 |  |